Easiest reactions found, calculated (electronic energies, gas phase; products apart; closed-shell steps only)

**CC(C)CC(C)(N)S**
→ CC(=N)CC(C)C.S: Ea = 37.8 ± 0.6 kcal/mol, reaction energy 12.6 ± 0.6 kcal/mol  (loss of hydrogen sulfide)
→ CC(C)C.CC(N)=S: Ea = 73.0 ± 0.6 kcal/mol, reaction energy 2.7 ± 0.6 kcal/mol
→ C/C(S)=C/C(C)C.N: Ea = 74.5 ± 0.6 kcal/mol, reaction energy 13.0 ± 0.6 kcal/mol  (loss of ammonia)
→ C.CC(C)CC(N)=S: Ea = 84.3 ± 2.1 kcal/mol, reaction energy -0.6 ± 0.6 kcal/mol  (loss of methane)

---

**CN1CCC(C)(O)C1=S**
→ CN1CC[C@@]2(C)O[C@@]12S: Ea = 48.1 ± 0.6 kcal/mol, reaction energy 33.4 ± 0.6 kcal/mol
→ C=C1CCN(C)C1=S.O: Ea = 71.2 ± 0.6 kcal/mol, reaction energy 17.4 ± 0.6 kcal/mol  (loss of water)
→ C=CC(C)(O)/C(S)=N/C: Ea = 86.7 ± 2.1 kcal/mol, reaction energy 31.4 ± 0.6 kcal/mol
→ C/N=C/CC(C)(O)C=S: Ea = 89.0 ± 0.6 kcal/mol, reaction energy 31.2 ± 0.6 kcal/mol
→ CCN(C)C(=S)C(C)=O: Ea = 91.7 ± 0.6 kcal/mol, reaction energy 13.7 ± 0.6 kcal/mol

---

**CC1OCC(=N)C1=C=O**
→ C=CC(=C=O)C(=N)CO: Ea = 68.9 ± 0.6 kcal/mol, reaction energy 10.2 ± 0.6 kcal/mol
→ N=C1CO[C@@H]2C[C@]12C=O: Ea = 74.3 ± 2.1 kcal/mol, reaction energy 10.7 ± 0.6 kcal/mol
→ C/C=C(\C=O)C(=N)C=O: Ea = 76.7 ± 0.6 kcal/mol, reaction energy 1.8 ± 0.7 kcal/mol
→ C=COCC(N)=C=C=O: Ea = 78.0 ± 0.7 kcal/mol, reaction energy 21.3 ± 0.6 kcal/mol
→ CC(C=C=O)OCC#N: Ea = 82.5 ± 0.6 kcal/mol, reaction energy 6.2 ± 0.6 kcal/mol
→ COC(C)C(=C=O)C#N: Ea = 98.0 ± 0.6 kcal/mol, reaction energy 4.4 ± 0.6 kcal/mol
→ CC(C#C[O-])OCC#[NH+]: Ea = 100.0 ± 2.1 kcal/mol, reaction energy 92.5 ± 2.1 kcal/mol  (ring opening)